Computed reactions and their energies (gas phase, no zero-point energy; products apart; closed-shell steps only; from a machine-learned potential, ±2 kJ/mol)

Reactions of C=C/C(SCN=C)=C(/C)F
→ C=CC(=S)C(C)(F)CN=C: energy change -6 kJ/mol
→ C=NCSC1=CCC1(C)F: energy change 34 kJ/mol

Reactions of C=NC(O)C1(F)CC1
→ C=NCC/C(F)=C/O: energy change -24 kJ/mol
→ C=NC(=O)C(F)CC: energy change -96 kJ/mol
→ C=NC(O)C1=CC1.F: energy change 167 kJ/mol
→ C/N=C\O.FC1=CC1: energy change 209 kJ/mol
→ C=NC=O.FC1CC1: energy change 66 kJ/mol